Reactions found by calculation (gas phase, electronic energies; relative to separate molecules; ±0.03 eV)

CC(=[O:3])[NH:4]S.CS[C:1]1=[N:2]C1 → CS[C:1]1([O:3]/C(C)=[N:4]\S)C[NH:2]1 (addition): broken N4-H5; formed C1-O3, N2-H5; ΔE = -0.31 eV   Ea = 1.49 eV

CS[C:1]1=[N:2]C1.SNC([CH3:3])=[O:4] → CS[C:1]1([O:4]C(NS)=[CH2:3])C[NH:2]1 (addition): broken C3-H5; formed C1-O4, N2-H5; ΔE = 0.23 eV   Ea = 1.66 eV

CC(=O)[NH:3]S.CS[C:1]1=[N:2]C1 → CS[C:1]1([N:3](S)C(C)=O)C[NH:2]1 (addition): broken N3-H4; formed C1-N3, N2-H4; ΔE = -0.88 eV   Ea = 1.74 eV

CSC1=[N:1][CH2:2]1.C[C:3](NS)=[O:4] → CSC1=[CH:2][N:1]1[C:3](C)(NS)[OH:4] (addition): broken C2-H5; formed N1-C3, H5-O4; ΔE = 1.43 eV   Ea = 2.14 eV

CC(=O)[NH:3]S.CS[C:1]1=N[CH2:2]1 → CS/[C:1](=N/[CH3:2])[N:3](S)C(C)=O (two become one): broken C1-C2, N3-H4; formed C1-N3, C2-H4; ΔE = -1.51 eV   Ea = 2.67 eV